Easiest reactions found, calculated (electronic energies, gas phase; relative to separate molecules; machine-learned potential, ±3 kJ/mol)

reactant: CC1N=C(C(N)=O)C1=C=S
product: C/C=N/C(=C=C=S)C(N)=O
barrier: 120 kJ/mol
reaction energy: +12 kJ/mol

reactant: CC1N=C(C(N)=O)C1=C=S
product: CC1N=C(C(=N)O)C1=C=S
barrier: 206 kJ/mol
reaction energy: +54 kJ/mol

reactant: CC1N=C(C(N)=O)C1=C=S
product: CC1=NC(C(N)=O)=C1C=S
barrier: 328 kJ/mol
reaction energy: +99 kJ/mol

* * *

reactant: BO/C=N\C.CCC(C)=N
product: BO[C@H](N=C)[C@](C)(N)CC
barrier: 142 kJ/mol
reaction energy: -67 kJ/mol

reactant: BO/C=N\C.CCC(C)=N
product: BO[C@H](N=C)[C@@](C)(N)CC
barrier: 168 kJ/mol
reaction energy: -68 kJ/mol